Calculated reaction path (gas phase, no zero-point energy; from a machine-learned potential, ±3 kJ/mol)

C=CC([O-])(C=C)c1cccs1 → C=CC(O)(C=C)c1[c-]ccs1 ([1,4] hydrogen shift)

Start (Å)
C -2.61 1.12 0.46
C -1.64 0.50 -0.21
C -0.60 -0.35 0.51
C -0.60 -1.78 -0.05
C -1.51 -2.33 -0.86
O -0.74 -0.40 1.84
C 0.78 0.26 0.12
C 1.70 0.72 1.02
C 2.88 1.23 0.40
C 2.84 1.16 -0.96
S 1.37 0.45 -1.49
H -3.35 1.74 -0.04
H -2.65 0.99 1.53
H -1.56 0.60 -1.29
H 0.19 -2.39 0.37
H -1.47 -3.38 -1.11
H -2.32 -1.75 -1.28
H 1.49 0.66 2.07
H 3.72 1.64 0.95
H 3.59 1.47 -1.67

Saddle point (Å), 88 kJ/mol above the start
C -2.52 1.17 0.54
C -1.64 0.50 -0.19
C -0.51 -0.32 0.40
C -0.59 -1.77 -0.02
C -1.53 -2.35 -0.77
O -0.45 -0.25 1.78
C 0.84 0.27 -0.06
C 1.65 0.68 0.95
C 2.86 1.22 0.40
C 2.91 1.20 -0.97
S 1.48 0.51 -1.64
H -3.30 1.77 0.08
H -2.45 1.12 1.62
H -1.68 0.54 -1.28
H 0.23 -2.36 0.38
H -1.49 -3.41 -0.99
H -2.36 -1.79 -1.17
H 0.67 0.27 1.86
H 3.67 1.62 0.99
H 3.71 1.54 -1.62

Product (Å), +65 kJ/mol from the start
C -2.52 1.17 0.50
C -1.59 0.51 -0.19
C -0.49 -0.31 0.43
C -0.54 -1.75 -0.02
C -1.46 -2.31 -0.81
O -0.58 -0.31 1.84
C 0.86 0.29 0.09
C 1.74 0.72 1.04
C 2.90 1.23 0.36
C 2.88 1.17 -1.01
S 1.41 0.48 -1.58
H -3.26 1.78 0.00
H -2.52 1.13 1.58
H -1.57 0.57 -1.27
H 0.28 -2.34 0.37
H -1.40 -3.36 -1.07
H -2.29 -1.75 -1.20
H 0.28 0.11 2.10
H 3.77 1.64 0.88
H 3.63 1.49 -1.71

Changing bonds at start, saddle and product (Å; atoms numbered as listed): C8–H18 1.08, 1.39, 1.90; O6–H18 2.47, 1.24, 1.00